Loss of isocyanic acid: 6 computed examples (gas phase, no zero-point energy; products apart; closed-shell steps only; machine-learned potential, ±0.6 kcal/mol)

(barrier, reaction energy; kcal/mol)
N#CON(CN)C([SiH3])ON | N=C=O.NC/N=C(\[SiH3])ON | 14.5 | -55.2
C=CC(C)(OC=N)OCCC | C/C=C(/C)OCCC.N=C=O | 40.5 | -9.6
O=C(CO)O/N=C\O | N=C=O.O=C(O)CO | 46.9 | -41.2
NC(=O)OC#CO | N=C=O.OC#CO | 49.2 | 18.8
C=CCC(=O)N=C=O | C=CC=C=O.N=C=O | 61.8 | 25.9
CC(F)C(N)=O | CCF.N=C=O | 95.2 | 18.5